Calculated barriers (gas phase, no zero-point energy; relative to separate molecules; closed-shell steps only; machine-learned potential)

# CC(P)CF
- C=C(C)P.F: activation energy 64.0 ± 0.4 kcal/mol
- CC1CP1.F: activation energy 65.9 ± 0.4 kcal/mol
- C=CC.FP: activation energy 68.8 ± 0.3 kcal/mol
- CC(F)CP: activation energy 70.4 ± 0.4 kcal/mol
- F.PC1CC1: activation energy 88.2 ± 0.4 kcal/mol


# C=NCC(C)(N)OCC
- C=NCC(C)=N.CCO: activation energy 53.9 ± 0.6 kcal/mol
- C=NC.CCOC(C)=N: activation energy 54.0 ± 0.7 kcal/mol
- C=C(N)OCC.C=NC: activation energy 62.7 ± 0.6 kcal/mol
- C=N/C=C(\C)OCC.N: activation energy 66.1 ± 0.6 kcal/mol
- C=NCCC.CC(N)=O: activation energy 92.4 ± 0.6 kcal/mol
- C.C=NCC(=N)OCC: activation energy 97.9 ± 0.7 kcal/mol
- CCOC1(C)CN(C)N1: activation energy 107.9 ± 0.6 kcal/mol


# CC#CN(CCC)OC
- C=O.CC=C=NCCC: activation energy 26.3 ± 0.7 kcal/mol
- C=C=C=NCCC.CO: activation energy 67.1 ± 0.6 kcal/mol


# COC#C[C@@H]1C[C@@]1(N)F
- COC=C=CCC(=N)F: activation energy 31.5 ± 0.6 kcal/mol
- COC#CC1CC1=N.F: activation energy 57.0 ± 0.6 kcal/mol


# C=CON(C)S.O=C=C1C2=[C-][S+]12
- CN(S)O[C@@H]1C[C@]12[C]SC2=C=O: activation energy -2.0 ± 0.8 kcal/mol


# CC=C=C(F)CC=C=CN
- CC=C=C(F)C/C=C\C=N: activation energy 53.5 ± 0.7 kcal/mol


# C=CCSCC(C)=C=O
- C=CC.CC(=C=O)C=S: activation energy 40.0 ± 0.6 kcal/mol
- C=C(C)C=O.C=CC=S: activation energy 47.0 ± 0.7 kcal/mol


# C=C(C)P(N)CSC(C)Cl
- C=CSCP(N)C(=C)C.Cl: activation energy 44.4 ± 0.7 kcal/mol
- C=C(C)CP(N)SC(C)Cl: activation energy 68.6 ± 0.7 kcal/mol
- CC(Cl)SCP1NC1(C)C: activation energy 73.3 ± 0.7 kcal/mol
- C=CC.CC(Cl)S/C=P\N: activation energy 78.4 ± 0.7 kcal/mol
- C[C@@H]1C[C@](C)(Cl)SCP1N: activation energy 87.3 ± 0.7 kcal/mol
- C=C(C)P=N.CSC(C)Cl: activation energy 89.2 ± 0.7 kcal/mol
- C[C@@H]1CC[C@H](Cl)SCP1N: activation energy 96.9 ± 0.7 kcal/mol